Calculated reactions (gas phase, electronic energies; relative to the pair in contact; products in contact; ±0.03 eV)

OB(O)C1=[CH:1][CH2:2]1.[CH2:3]=[NH2+:4]>>OB(O)C1=[CH:2][CH:1]1[NH2+:4][CH3:3]
broken C2–H5; formed C1–N4, H5–C3
ΔE = -0.91 eV, barrier 0.83 eV

OB(C1=CC1)[OH:1].[CH2:2]=[NH2+:3]>>OB(C1=CC1)[O:1][CH2:2][NH3+:3]
broken O1–H4; formed O1–C2, H4–N3
ΔE = -0.01 eV, barrier 1.42 eV

C[Si](C)(C)C1=[CH:1][CH2:2]1.[CH2:3]=[NH2+:4]>>C[Si](C)(C)C1=[CH:1][CH2:3][NH2+:4][CH2:2]1
broken C1–C2; formed C1–C3, C2–N4
ΔE = -2.94 eV, barrier 0.10 eV

C=[NH2+:3].C[Si](C)(C)[C:1]1=C[CH2:2]1>>C=[NH:3].C[Si](C)(C)/[CH:1]=C\[CH2+:2]
broken C1–C2, N3–H4; formed C1–H4
ΔE = 0.05 eV, barrier 0.75 eV

C=[NH2+:3].C[Si](C)(C)C1=[CH:1][CH2:2]1>>C=[NH:3].C[Si](C)(C)C(=[CH2:1])[CH2+:2]
broken C1–C2, N3–H4; formed C1–H4
ΔE = 0.07 eV, barrier 0.84 eV